Computed reactions, easiest found (gas phase, electronic energies; reactants and products apart; closed-shell steps only; ±3 kJ/mol)

Start: B/C=C/C(C)(Cl)CC
→ B/C=C/C(C)=C/C.Cl: ΔE = 55 kJ/mol, barrier 208 kJ/mol
→ B/C=C/C(=C)CC.Cl: ΔE = 67 kJ/mol, barrier 227 kJ/mol
→ BC/C=C(/C)Cl.C=C: ΔE = 118 kJ/mol, barrier 249 kJ/mol
→ BC/C=C(\C)Cl.C=C: ΔE = 135 kJ/mol, barrier 253 kJ/mol
→ BC=C=C(C)CC.Cl: ΔE = 111 kJ/mol, barrier 259 kJ/mol
Start: C=C1NN[C@H](Cl)[C@]1(N=O)OC
→ C=C(N/N=C\Cl)/C(=N\O)OC: ΔE = -74 kJ/mol, barrier 119 kJ/mol
→ C=C1NN=CC1(N=O)OC.Cl: ΔE = 25 kJ/mol, barrier 120 kJ/mol
→ COC(C=N)(N=O)C(=N)CCl: ΔE = -51 kJ/mol, barrier 223 kJ/mol
→ C=O.CC1=C(N=O)C(Cl)NN1: ΔE = -11 kJ/mol, barrier 231 kJ/mol
Start: CSC#CC(=O)OC1(O)NN1
→ CSC#CC(=O)O.O=C1NN1: ΔE = 47 kJ/mol, barrier 88 kJ/mol
→ CSC#CC(=O)OC(=O)NN: ΔE = -121 kJ/mol, barrier 195 kJ/mol
Start: CC1=CON1N.CNC(=O)F
→ CC1=CON1NC(=O)F.CN: ΔE = 45 kJ/mol, barrier 211 kJ/mol